Easiest reactions found, calculated (gas phase, no zero-point energy; reactants and products apart; closed-shell steps only)

# C#CC(C)(CC)OC(C)C

| product | barrier (kJ/mol) | reaction energy (kJ/mol) |
|---|---|---|
| C=C=C(C)CC.CC(C)=O | 179 ± 2 | -7 ± 2 |
| C=C.C=C=C(C)OC(C)C | 254 ± 2 | +97 ± 2 |
| C#CC(=C)CC.CC(C)O | 280 ± 2 | +60 ± 2 |
| C#CC(C)(O)CC.C=CC | 288 ± 2 | +74 ± 2 |
| C=C1C[C@H](C)O[C@@]1(C)CC | 322 ± 2 | -141 ± 2 |
| CC=C=C(C)CC.CC=O | 368 ± 2 | +15 ± 2 |
| C=C1[C@H](C)[C@]1(C)OC(C)C | 427 ± 2 | +19 ± 2 |

* * *

# C=C(C)S/C(=C/O)NC

| product | barrier (kJ/mol) | reaction energy (kJ/mol) |
|---|---|---|
| CNC1(C=O)SC1(C)C | 243 ± 3 | -38 ± 3 |
| CC(C)=S.CN=C=CO | 249 ± 3 | +145 ± 3 |
| C#CC.CNC(=S)CO | 262 ± 3 | +85 ± 3 |
| C=C(C)S.CN=C=CO | 290 ± 3 | +163 ± 3 |

* * *

# BC1[SiH2]S1.CC1(C)CS1

| product | barrier (kJ/mol) | reaction energy (kJ/mol) |
|---|---|---|
| BC1[SiH2]SC(C)(C)CS1 | 230 ± 3 | -166 ± 3 |

* * *

# C=NC1=C(/C=C/CC)N1O

| product | barrier (kJ/mol) | reaction energy (kJ/mol) |
|---|---|---|
| CC/C=C/C1=NC/1=N\CO | 109 ± 3 | -205 ± 3 |
| C=NC1=NC/1=C\C(O)CC | 118 ± 3 | -155 ± 3 |

* * *

# CO[C@H](C)[C@H]1SC(C)=C[C@H]1O

| product | barrier (kJ/mol) | reaction energy (kJ/mol) |
|---|---|---|
| C=C(C)S[C@@H](C=O)[C@@H](C)OC | 270 ± 3 | +64 ± 3 |
| COC(C)C/C(O)=C\C(C)=S | 293 ± 3 | +43 ± 3 |
| COC(C)CS/C(C)=C\C=O | 387 ± 3 | +53 ± 3 |

* * *

# C[C@H]1S[C@@]1(CO)CP

| product | barrier (kJ/mol) | reaction energy (kJ/mol) |
|---|---|---|
| C/C(S)=C(/CO)CP | 224 ± 9 | +19 ± 2 |

* * *

# NC1C=C(S)COC1

| product | barrier (kJ/mol) | reaction energy (kJ/mol) |
|---|---|---|
| N.S=C1C=CCOC1 | 230 ± 2 | +40 ± 2 |
| N.SC1=COCC=C1 | 238 ± 2 | +51 ± 2 |
| N.SC1=CC=COC1 | 308 ± 2 | +45 ± 2 |
| NC1(S)C=CCOC1 | 319 ± 9 | -1 ± 2 |
| C=C(N)/C=C(/S)CO | 327 ± 2 | +26 ± 2 |
| S[C@H]1COC[C@@H]2N[C@H]12 | 328 ± 2 | +55 ± 2 |
| C=C(S)CO/C=C\N | 425 ± 9 | +71 ± 2 |
| C=C(S)COCC=N | 444 ± 2 | +79 ± 2 |
| COC/C(S)=C\C=N | 455 ± 2 | +68 ± 2 |

* * *

# CC1(C)C=NOCCO1

| product | barrier (kJ/mol) | reaction energy (kJ/mol) |
|---|---|---|
| C=COC(C)(C)CN=O | 254 ± 3 | +73 ± 3 |
| CC(C)=CNOCC=O | 268 ± 3 | +36 ± 3 |
| CC1(C)[C]NOCCO1 | 304 ± 3 | +135 ± 3 |

* * *

# C=C/N=C/CO.NCSN1CC1

| product | barrier (kJ/mol) | reaction energy (kJ/mol) |
|---|---|---|
| CC(/N=C/CO)NCSN1CC1 | 232 ± 4 | -77 ± 4 |

* * *

# CN1CCC(C)(N)C1=N

| product | barrier (kJ/mol) | reaction energy (kJ/mol) |
|---|---|---|
| CNCCC(C)(N)C#N | 299 ± 3 | +54 ± 3 |
| C[NH+]1C[CH-]C(C)(N)C1=N | 370 ± 3 | +321 ± 3 |
| C=CC(C)(N)/C(N)=N/C | 385 ± 9 | +70 ± 3 |
| CCN(C)C(=N)C(C)=N | 441 ± 3 | +71 ± 3 |

* * *

# C=C(C)/N=C/OCC

| product | barrier (kJ/mol) | reaction energy (kJ/mol) |
|---|---|---|
| C=C.C=C(C)NC=O | 209 ± 2 | +33 ± 2 |
| C=C(C)N(C=O)CC | 234 ± 2 | -63 ± 2 |
| C=C.C=C(C)/N=C/O | 293 ± 2 | +77 ± 2 |
| CC(C)=N[C@H]1O[C@H]1C | 308 ± 2 | +44 ± 2 |
| CC(C)=N[C@H]1O[C@@H]1C | 310 ± 2 | +44 ± 2 |
| CCOCN=C1CC1 | 339 ± 9 | +147 ± 2 |

* * *

# CC(C)(S)/N=C/CN

| product | barrier (kJ/mol) | reaction energy (kJ/mol) |
|---|---|---|
| CC(C)([S-])/[NH+]=C/CN | 135 ± 2 | +78 ± 2 |
| CC(C)=N/C=C\N.S | 258 ± 2 | +45 ± 2 |
| C.CC(=S)/N=C/CN | 325 ± 2 | +56 ± 2 |